Calculated reaction energies (gas phase, electronic energies; reactants and products apart; closed-shell steps only; from a machine-learned potential)

CCO/[C:1](C)=C1/[NH:2][S:3]1>>CCO[C:1]1(C)C(=[NH:2])[S:3]1
broken N2–S3; formed C1–S3
reaction energy -25.7 ± 0.6 kcal/mol

CCO/C(C)=C1/[NH:1][S:2]1>>CC/[O+]=C(\C)C(=[NH:1])[S-:2]
broken N1–S2
reaction energy -3.8 ± 0.6 kcal/mol

C/C([O:3][CH2:2][CH3:1])=[C:4]1\NS1>>CC(=[O:3])[CH:4]1NS1.[CH2:1]=[CH2:2]
broken C1–H5, C2–O3; formed C4–H5
reaction energy -3.4 ± 0.6 kcal/mol

CN[CH:1]1C=CC=[CH:2]1>>CN[C:1]1=CC=C[CH2:2]1
broken C1–H3; formed C2–H3
reaction energy -9.4 ± 0.5 kcal/mol

C1=C[CH:4]=C[CH:3]1[NH:2][CH3:1]>>C1=C[CH2:4]C=[CH:3]1.[CH2:1]=[NH:2]
broken C1–H5, N2–C3; formed C4–H5
reaction energy +13.0 ± 0.5 kcal/mol

BrC1[C:1](Br)=[CH:2]1.O=[C:4]=NC#[N:3]>>O=[C:4]1N=C=[N:3][C@@:1]2(Br)[C@H](Br)[C@H:2]21
formed C1–N3, C2–C4
reaction energy -11.5 ± 0.7 kcal/mol

BrC1[C:1](Br)=[CH:2]1.O=[C:4]=NC#[N:3]>>O=[C:4]1N=C=[N:3][C@@H:2]2[C@@H](Br)[C@@:1]21Br
formed C1–C4, C2–N3
reaction energy -9.8 ± 0.7 kcal/mol

CC(N)S[CH2:3]O.N=[C:1]=[C:2]1NCO1>>C[C@@H](N)S[C@@H:3](O)[C@@:2]1([CH:1]=N)NCO1
broken C3–H4; formed C1–H4, C2–C3
reaction energy -43.3 ± 0.8 kcal/mol

CC(=C(C=[CH2:1])CF)[CH3:2]>>CC(/C(=C\[CH3:1])CF)=[CH2:2]
broken C2–H3; formed C1–H3
reaction energy -0.5 ± 0.6 kcal/mol

C=CC([CH2:1][F:2])=[C:3](C)C>>C=CC(=[CH2:1])[C:3](C)(C)[F:2]
broken C1–F2; formed F2–C3
reaction energy -4.2 ± 0.6 kcal/mol

C=CC(=C(C)[CH3:3])[CH2:1][F:2]>>C=CC(C(C)=[CH2:3])=[CH2:1].[FH:2]
broken C1–F2, C3–H4; formed F2–H4
reaction energy +9.9 ± 0.6 kcal/mol

CC1N=C1[BH2-]/[O+]=[C:2](/C[NH:1]C)[Cl:3]>>CC1N=C1[BH2-]O[C:2]1=[N+:1](C)C1.[ClH:3]
broken N1–H4, C2–Cl3; formed N1–C2, Cl3–H4
reaction energy +27.3 ± 0.8 kcal/mol

CCN1C(C)=[N:5][O:4][CH:3]1[O:2]C=[CH2:1]>>CCN(/C(C)=[N:5]\[CH2:1]C=[O:2])[CH:3]=[O:4]
broken O2–C3, O4–N5; formed C1–N5
reaction energy -35.8 ± 0.8 kcal/mol

C=COC1O[N:1]=C([CH3:2])N1CC>>C=COC1O[NH:1]C(=[CH2:2])N1CC
broken C2–H3; formed N1–H3
reaction energy +20.0 ± 0.8 kcal/mol

C=CO[CH:1]1O[N:2]=C(C)N1CC>>C=CO[C:1]1=[N+](CC)[C-](C)[NH:2]O1
broken C1–H3; formed N2–H3
reaction energy +63.5 ± 0.8 kcal/mol

CN(C(=O)N(N)[O-:4])[S+:3]=O.NC#CC(=[O:1])[SH:2]>>CN(C(=O)N(N)[OH:4])[S:3](=O)[O:1]C(C#CN)=[S:2]
broken S2–H5; formed O1–S3, H5–O4
reaction energy -17.8 ± 2.3 kcal/mol

CN([S+:3]=O)[C:5](N(N)[O-:4])=[O:6].N[C:1]#CC(S)=[O:2]>>CN1[S:3](=O)[O:4]N(N)[C:5]12[O:2]C(S)=C=[C:1](N)[O:6]2
formed C1–O6, O2–C5, S3–O4
reaction energy -6.4 ± 2.3 kcal/mol